Lowest calculated barriers found (electronic energies, gas phase; products apart; closed-shell steps only; machine-learned potential)

reaction, barrier, reaction energy (kcal/mol)
O=C(/C=C\CO)c1ccc(C(F)(F)F)cc1 >> FC(F)(F)c1ccccc1.O=C1C=CCO1  68.8 ± 1.1  -4.5 ± 1.1
CC(=O)/C=C\C(O)c1cccs1 >> C/C(O)=C/C=C(/O)c1cccs1  34.0 ± 0.8  0.6 ± 0.8
CC(=O)/C=C\C(O)c1cccs1 >> C[C@]1(O)C=C[C@@H](c2cccs2)O1  39.0 ± 0.8  -5.0 ± 0.8
CC(=O)/C=C\C(O)c1cccs1 >> C[C@]1(O)C=CC(O)=C2SC=C[C@H]21  66.0 ± 0.9  3.6 ± 0.9
CC(=O)/C=C\C(O)c1cccs1 >> C.O=C=C/C=C(/O)c1cccs1  82.8 ± 0.8  19.1 ± 0.8
O=C([SiH3])/C=C\C(O)[N+](=O)[O-] >> O=C/C=C\C(=O)[SiH3].O=NO  23.5 ± 0.7  9.5 ± 0.7
O=C([SiH3])/C=C\C(O)[N+](=O)[O-] >> O=NOC(/C=C\O)C(=O)[SiH3]  28.6 ± 0.7  1.3 ± 0.7
O=C([SiH3])/C=C\C(O)[N+](=O)[O-] >> O=NOC(/C=C/O)C(=O)[SiH3]  33.6 ± 0.7  1.7 ± 0.7
O=C([SiH3])/C=C\C(O)[N+](=O)[O-] >> O=C=C/C=C\O.O=NO[SiH3]  40.9 ± 0.7  -8.8 ± 0.7
O=C([SiH3])/C=C\C(O)[N+](=O)[O-] >> O=NOC(O)/C=C\C(=O)[SiH3]  48.1 ± 0.8  -2.0 ± 0.7
O=C([SiH3])/C=C\C(O)[N+](=O)[O-] >> O=C([SiH3])C=C=CO.O=NO  51.0 ± 0.7  27.8 ± 0.7
O=C/C=C/C(O)S >> O/C=C\[C@H]1S[C@H]1O  35.7 ± 0.5  4.7 ± 0.5
O=C/C=C/C(O)S >> O.O=C/C=C/C=S  42.1 ± 0.5  10.7 ± 0.5
O=C/C=C/C(O)S >> O=C/C=C/C=O.S  46.4 ± 0.5  10.6 ± 0.5
O=C/C=C/C(O)S >> O=C=C/C=C/O.S  70.1 ± 0.5  19.6 ± 0.5